Easiest computed reactions found for CC(=O)OCCl, by partner (gas phase, no zero-point energy; reactants and products apart)

- acetic acid → CC(=O)OC(C)(O)OCCl (barrier 15.1 ± 0.7 kcal/mol, reaction energy +2.7 ± 0.7 kcal/mol)
- hydrogen chloride → CC(O)(Cl)OCCl (barrier 25.4 ± 0.5 kcal/mol, reaction energy +5.8 ± 0.5 kcal/mol)
- hydrogen fluoride → CC(O)(F)OCCl (barrier 33.8 ± 0.5 kcal/mol, reaction energy +0.1 ± 0.5 kcal/mol)
- methanol → COC(C)=O.OCCl (barrier 34.3 ± 0.6 kcal/mol, reaction energy -4.3 ± 0.6 kcal/mol)
- cyclopentadiene → CC(O)(OCCl)C1C=CC=C1 (barrier 40.6 ± 0.8 kcal/mol, reaction energy -1.3 ± 0.8 kcal/mol)
- 1,3-butadiene → C/C=C\CC(Cl)OC(C)=O (barrier 53.1 ± 2.1 kcal/mol, reaction energy -25.5 ± 0.7 kcal/mol)